Easiest reactions found, calculated (electronic energies, gas phase; reactants and products apart; closed-shell steps only)

CC(CN)c1ccc(C#N)cc1
- C=N.CCc1ccc(C#N)cc1: energy change +22.8 ± 0.8 kcal/mol   barrier 101.3 ± 0.8 kcal/mol
CC([SiH3])/C=C(\Cl)CO
- C/C=C\C([SiH3])(Cl)CO: energy change +2.7 ± 0.6 kcal/mol   barrier 51.9 ± 0.6 kcal/mol
- C[C@H]1[SiH2][C@H]1[C@@H](Cl)CO: energy change +8.3 ± 0.6 kcal/mol   barrier 61.7 ± 0.6 kcal/mol
- C=C(Cl)/C=C\C.O[SiH3]: energy change -9.0 ± 0.6 kcal/mol   barrier 64.6 ± 0.6 kcal/mol
- C[C@H]([SiH3])C[C@@H](Cl)C=O: energy change -6.7 ± 0.6 kcal/mol   barrier 71.3 ± 0.6 kcal/mol
- C=O.CC([SiH3])/C=C\Cl: energy change +21.5 ± 0.6 kcal/mol   barrier 85.8 ± 0.6 kcal/mol
NCCCC(N)=O
- NC1(O)CCCN1: energy change +10.5 ± 0.5 kcal/mol   barrier 45.6 ± 0.5 kcal/mol
- N=C(O)CCCN: energy change +13.4 ± 0.5 kcal/mol   barrier 48.2 ± 0.5 kcal/mol
- NCC/C=C(/N)O: energy change +20.0 ± 0.5 kcal/mol   barrier 72.9 ± 0.5 kcal/mol
- N.NCCC=C=O: energy change +39.9 ± 0.5 kcal/mol   barrier 79.0 ± 0.5 kcal/mol
- CCCN.N=C=O: energy change +18.4 ± 0.5 kcal/mol   barrier 86.9 ± 0.5 kcal/mol
- NC1(N)CCCO1: energy change +12.6 ± 0.5 kcal/mol   barrier 90.5 ± 0.5 kcal/mol
FC(F)(F)/C=C\[SiH3]
- F[SiH2]CC=C(F)F: energy change -38.1 ± 0.5 kcal/mol   barrier 63.3 ± 0.5 kcal/mol
- F.FC(F)=C=C[SiH3]: energy change +44.7 ± 0.5 kcal/mol   barrier 84.8 ± 0.5 kcal/mol
- F.FC(F)=CC=[SiH2]: energy change +40.9 ± 0.5 kcal/mol   barrier 90.9 ± 0.5 kcal/mol
O=N/C(Cl)=[NH+]/[O-]
- O=N/C(Cl)=N\O: energy change -0.8 ± 0.4 kcal/mol   barrier 19.4 ± 0.5 kcal/mol
C=C(OC)[C@]1(F)O[C@@H]1O
- CO/C(C)=C(\F)OC=O: energy change -13.4 ± 0.6 kcal/mol   barrier 33.9 ± 0.6 kcal/mol
- C=C(OC)C(O)(F)C=O: energy change -15.0 ± 0.6 kcal/mol   barrier 35.0 ± 0.6 kcal/mol
- COC1=C(F)C(O)OC1: energy change -7.5 ± 0.6 kcal/mol   barrier 56.2 ± 0.6 kcal/mol
- COC1=C(F)OC(O)C1: energy change -9.8 ± 0.6 kcal/mol   barrier 61.4 ± 0.7 kcal/mol
- CO/C(CO)=C(\F)C=O: energy change -4.4 ± 0.6 kcal/mol   barrier 69.0 ± 0.6 kcal/mol
C=C[SiH3].C=P(C)(C)C
- CP1(C)(C)CCC1[SiH3]: energy change -13.2 ± 0.6 kcal/mol   barrier 17.3 ± 0.6 kcal/mol
C(=C\C1CO1)/Oc1ccccc1
- O=CC/C=C/Oc1ccccc1: energy change -21.2 ± 0.5 kcal/mol   barrier 48.6 ± 2.1 kcal/mol
- O=C/C=C\COc1ccccc1: energy change -21.6 ± 0.5 kcal/mol   barrier 59.0 ± 2.1 kcal/mol
- OCC=C=COc1ccccc1: energy change +3.4 ± 0.5 kcal/mol   barrier 73.3 ± 0.5 kcal/mol
- C#CC1CO1.O=C1C=CC=CC1: energy change +49.5 ± 0.5 kcal/mol   barrier 76.7 ± 0.5 kcal/mol
- C1=C[C@H]2C(=CC1)OC=C2[C@H]1CO1: energy change +17.8 ± 0.5 kcal/mol   barrier 96.1 ± 0.5 kcal/mol
C=COC(C)=O.CP(C)C
- C=COC(C)(O)CP(C)C: energy change +2.6 ± 0.7 kcal/mol   barrier 81.2 ± 0.7 kcal/mol
- CC(=O)OC(C)CP(C)C: energy change -26.5 ± 0.7 kcal/mol   barrier 91.6 ± 0.8 kcal/mol
N#CCC(CN)Cc1ccccc1
- N#CC[C@H]1CN[C@@H]2C=CC=C[C@H]2C1: energy change +20.7 ± 0.9 kcal/mol   barrier 80.9 ± 0.9 kcal/mol
- C=N.N#CCCCc1ccccc1: energy change +23.7 ± 0.9 kcal/mol   barrier 107.3 ± 0.9 kcal/mol
C#CC/C=C/C(C)C
- C=C1CC1C=C(C)C: energy change +1.9 ± 0.3 kcal/mol   barrier 53.7 ± 0.3 kcal/mol
- CC(C)C1C=CC=C1: energy change -32.9 ± 0.3 kcal/mol   barrier 67.8 ± 0.3 kcal/mol
- C#C.C=CC=C(C)C: energy change +21.8 ± 0.3 kcal/mol   barrier 85.8 ± 0.4 kcal/mol
- C=C1CC=C1C(C)C: energy change -9.3 ± 0.3 kcal/mol   barrier 91.5 ± 2.0 kcal/mol
C=C.O=P(O)(O)O
- CCOP(=O)(O)O: energy change -17.5 ± 0.5 kcal/mol   barrier 28.7 ± 0.5 kcal/mol
- C=CP(O)(O)(O)O: energy change +23.8 ± 0.5 kcal/mol   barrier 59.7 ± 0.5 kcal/mol
- O=P(O)(O)CCO: energy change -2.0 ± 0.5 kcal/mol   barrier 69.3 ± 0.5 kcal/mol